Substituent effects on [R]C=CC1CC1, calculated (gas phase, electronic energies; closed-shell steps only; lowest routes found; machine-learned potential)

R = dimethylphosphino: CP(C)/C=C\C1CC1 → C/C=C/C=C\P(C)C

| R | barrier (eV) | reaction energy (eV) |
|---|---|---|
| methoxy | 2.62 ± 0.09 | -0.50 ± 0.01 |
| dimethylphosphino | 2.63 ± 0.09 | -0.47 ± 0.02 |
| 2-oxopropyl | 2.64 ± 0.09 | -0.47 ± 0.02 |
| ethyl | 2.65 ± 0.09 | -0.48 ± 0.01 |
| H | 2.65 ± 0.09 | -0.47 ± 0.01 |